Easiest reactions found, calculated (electronic energies, gas phase; reactants and products apart)

reaction, barrier, reaction energy (kJ/mol)
CC(S)CC#N.COC(S)N=S >> CO/C(S)=N/SC(=N)CC(C)S  68 ± 9  -179 ± 9
CC(S)CC#N.COC(S)N=S >> CO/C(S)=N/S/N=C/CC(C)S  90 ± 9  -122 ± 9
CC(S)CC#N.COC(S)N=S >> CO/C(CC(C)S)=N\S/N=C/S  135 ± 9  -125 ± 9
CCC1=NCCN(C)C1O >> CC/C(C=O)=N/CCNC  159 ± 3  62 ± 3
CCC1=NCCN(C)C1O >> CCC1=CN(C)CC=N1.O  235 ± 3  46 ± 3
CCC1=NCCN(C)C1O >> CC[C@@]12NCCN(C)[C@@H]1O2  277 ± 3  51 ± 3
CCC1=NCCN(C)C1O >> CCC1=N[CH-]C[NH+](C)C1O  281 ± 3  207 ± 3
CCC1=NCCN(C)C1O >> C/C=C1/NCCN(C)C1O  283 ± 3  17 ± 3